Calculated reactions, lowest barriers found (gas phase, no zero-point energy; products apart; closed-shell steps only; machine-learned potential, ±0.5 kcal/mol)

reactant: C[C@@H]1CCN[C@H]1F
product: CC1C=NCC1.F
reaction energy: 12.1 kcal/mol
barrier: 39.8 kcal/mol

reactant: C[C@@H]1CCN[C@H]1F
product: CC1=CNCC1.F
reaction energy: 17.0 kcal/mol
barrier: 41.4 kcal/mol

reactant: C[C@@H]1CCN[C@H]1F
product: C[C@H]1NCC[C@@H]1F
reaction energy: 6.6 kcal/mol
barrier: 81.8 kcal/mol

reactant: C[C@@H]1CCN[C@H]1F
product: C[C@@H]1[CH-]C[NH2+][C@H]1F
reaction energy: 77.1 kcal/mol
barrier: 83.8 kcal/mol

reactant: C[C@@H]1CCN[C@H]1F
product: CC(C=N)CCF
reaction energy: 13.5 kcal/mol
barrier: 87.9 kcal/mol

reactant: C[C@@H]1CCN[C@H]1F
product: C=NC(F)C(C)C
reaction energy: 14.1 kcal/mol
barrier: 107.2 kcal/mol

reactant: C[C@@H]1CCN[C@H]1F
product: CCCC/N=C/F
reaction energy: 13.6 kcal/mol
barrier: 112.2 kcal/mol

reactant: C[C@@H]1CCN[C@H]1F
product: C[C@H](F)[C@@H]1CCN1
reaction energy: 25.0 kcal/mol
barrier: 134.1 kcal/mol


reactant: C#CC(C=C(C)C)CCCl
product: C=C=CC=C(C)C.C=CCl
reaction energy: 21.6 kcal/mol
barrier: 57.9 kcal/mol

reactant: C#CC(C=C(C)C)CCCl
product: CC(C)=CC1(CCCl)C=C1
reaction energy: 19.9 kcal/mol
barrier: 70.0 kcal/mol


reactant: S=C=C(Cl)C1=CO1
product: O=CC1=C(Cl)C1=S
reaction energy: -50.2 kcal/mol
barrier: 2.3 kcal/mol